[4+2] cycloaddition, calculated reaction energy (gas phase, no zero-point energy; relative to separate molecules; closed-shell steps only; ±4 kJ/mol)

reaction energy in kJ/mol
C=P.FCc1ccccn1 | FCC1=CC2C=CN1CP2 | 29
C=P.Nc1ccccn1 | NC1=CC2C=CN1CP2 | 40
C=P.CC(=O)c1ccccn1 | CC(=O)[C@]12C=C[C@H](C=N1)PC2 | -51
C=CC(=C)C.c1ccc(-c2ccco2)nc1 | C=C[C@]1(C)C[C@@H]2C=C[C@@]1(c1ccccn1)O2 | -25
C#N.CC(=O)c1ccccn1 | CC(=O)C1=N[C@H]2C=C[C@@H]1N=C2 | 68
C=COC.FC(F)(F)Oc1ccccn1 | CO[C@H]1C[C@H]2C=C[C@@H]1N=C2OC(F)(F)F | -20
Fc1ccccn1.c1cc[nH]c1 | FC1=C[C@H]2[C@@H](C=N1)[C@H]1C=C[C@@H]2N1 | 125
c1cc[nH]c1.c1ccncc1 | C1=C[C@H]2[C@@H]3C=C[C@@H](N=C3)[C@H]2N1 | 73
C=P.C[Si](C)(C)c1ccccn1 | C[Si](C)(C)C1=N[C@H]2C=C[C@@H]1PC2 | -66
C=CO.Sc1ccccn1 | O[C@H]1C[C@@H]2C=C[C@H]1N=C2S | -29
C#Cc1ccccn1.c1c[nH]cn1 | C1=N[C@H]2C=C(c3ccccn3)[C@@H]1N2 | -49
C=CO.CS(=O)(=O)c1ccccn1 | CS1(=O)=C2N=CC=CC2C(O)CO1 | 177
C=Cc1ccccn1.C=P | C=CC1=N[C@H]2C=C[C@@H]1CP2 | -58
C=CN(C)C.Fc1ccccn1 | CN(C)[C@H]1C[C@H]2C=C[C@]1(F)N=C2 | 8
C=CN(C)C.FCc1ccccn1 | CN(C)[C@H]1C[C@@H]2C=C[C@@]1(CF)N=C2 | 5
C=COC.c1ccncc1 | CO[C@H]1C[C@H]2C=C[C@@H]1C=N2 | -8
C#N.FC(F)(F)c1ccccn1 | FC(F)(F)C1=CC2C=CN1N=C2 | 214
OCc1ccccn1.c1ccoc1 | OC[C@]12N=CC=C[C@H]1[C@@H]1C=C[C@H]2O1 | 76
C#N.C=C(C)c1ccccn1 | CC1=C2N=CC=CC2C=NC1 | 16
C#N.FC(F)(F)c1ccccn1 | FC(F)(F)C1=N[C@H]2C=C[C@@H]1N=C2 | 71
C#Cc1ccccn1.C=C/C=C/OC | C=C[C@H]1C=C=C2N=CC=C[C@@H]2[C@@H]1OC | 68
c1c[nH]cn1.c1ccncc1 | C1=C[C@H]2[C@@H](C=N1)[C@H]1C=N[C@@H]2N1 | 117
C=C/C=C/OC.Oc1ccccn1 | CO[C@H]1C=CC[C@]2(O)N=CC=C[C@H]12 | 6
C=C/C=C/OC.Nc1ccccn1 | C=C[C@H]1[C@H](OC)[C@@H]2C=C[C@H]1C(N)=N2 | -7
NC(=O)c1ccccn1.c1c[nH]cn1 | NC(=O)C1=N[C@H]2C=C[C@@H]1[C@@H]1N=CN[C@@H]12 | 55